Calculated start, saddle point and product (gas phase, no zero-point energy; machine-learned potential, ±0.7 kcal/mol)

C=CCOC(=O)CP(C)C → C=CCOC(=C)O.C=PC

Start (Å)
C 3.190 -3.181 1.558
C 2.748 -2.047 1.020
C 1.583 -1.292 1.555
O 0.665 -1.089 0.464
C -0.377 -0.289 0.745
O -0.567 0.202 1.831
C -1.226 -0.048 -0.465
P -0.712 1.541 -1.283
C -1.548 2.718 -0.153
C -1.930 1.511 -2.657
H 4.060 -3.687 1.166
H 2.694 -3.627 2.410
H 3.251 -1.613 0.164
H 1.082 -1.838 2.352
H 1.875 -0.315 1.942
H -2.272 0.014 -0.160
H -1.089 -0.853 -1.184
H -2.614 2.501 -0.061
H -1.091 2.654 0.832
H -1.422 3.733 -0.529
H -2.946 1.335 -2.300
H -1.899 2.466 -3.179
H -1.660 0.731 -3.367

Saddle point (Å), 60 kcal/mol above the start
C 3.249 -2.745 1.899
C 2.842 -1.716 1.160
C 1.587 -0.964 1.436
O 0.731 -1.169 0.294
C -0.439 -0.534 0.273
O -0.732 0.239 1.289
C -1.206 -0.573 -0.864
P -0.783 1.709 -1.530
C -1.269 2.544 -0.140
C -2.337 1.576 -2.507
H 4.169 -3.267 1.680
H 2.667 -3.093 2.743
H 3.425 -1.386 0.309
H 1.091 -1.336 2.333
H 1.773 0.102 1.555
H -2.256 -0.357 -0.758
H -0.887 -1.208 -1.676
H -2.302 2.814 0.051
H -1.083 1.126 0.883
H -0.515 3.073 0.429
H -3.219 1.530 -1.870
H -2.407 2.463 -3.137
H -2.306 0.700 -3.152

Product (Å), 54 kcal/mol from the start
C 3.422 -2.977 1.792
C 2.816 -2.338 0.794
C 1.761 -1.309 1.009
O 0.596 -1.746 0.293
C -0.388 -0.843 0.140
O -0.482 0.009 1.188
C -1.190 -0.856 -0.929
P -0.971 2.863 -0.984
C -1.874 2.928 0.410
C -2.211 2.421 -2.267
H 4.202 -3.702 1.606
H 3.152 -2.787 2.822
H 3.083 -2.544 -0.235
H 1.534 -1.195 2.067
H 2.077 -0.340 0.615
H -2.060 -0.222 -0.965
H -1.000 -1.556 -1.725
H -2.940 2.736 0.456
H -0.998 0.776 0.905
H -1.390 3.202 1.340
H -3.194 2.227 -1.844
H -2.283 3.241 -2.981
H -1.865 1.541 -2.808

Bond lengths, start to saddle to product (Å; atoms in order): C7–P8 1.86, 2.41, 3.73; C9–H19 1.09, 1.76, 2.38; O6–H19 2.70, 1.04, 0.97


C=C(/C=C/[Si](C)(C)C)C(N)=O → CC1(/C=C/[Si](C)(C)C)NC1=O

Start (Å)
C -1.870 1.286 2.222
C -1.974 0.906 0.941
C -0.826 0.525 0.103
C 0.290 -0.073 0.550
C -3.293 0.953 0.227
N -4.397 0.708 0.990
O -3.366 1.226 -0.957
Si 1.719 -0.537 -0.552
C 3.268 0.298 0.076
C 1.355 0.010 -2.298
C 1.951 -2.392 -0.494
H -0.905 1.342 2.705
H -2.734 1.596 2.792
H -0.956 0.740 -0.951
H 0.338 -0.310 1.613
H -4.304 0.221 1.860
H -5.272 0.641 0.501
H 3.167 1.383 0.046
H 3.483 0.010 1.106
H 4.132 0.024 -0.533
H 1.228 1.092 -2.357
H 0.449 -0.456 -2.685
H 2.179 -0.263 -2.959
H 1.066 -2.907 -0.868
H 2.132 -2.734 0.525
H 2.803 -2.698 -1.104

Saddle point (Å), 67 kcal/mol above the start
C -2.169 0.799 2.212
C -2.096 0.674 0.804
C -0.970 0.320 -0.007
C 0.285 0.156 0.475
C -3.446 0.762 0.151
N -4.325 0.225 1.023
O -3.586 1.178 -1.001
Si 1.760 -0.351 -0.579
C 3.277 0.437 0.164
C 1.475 0.236 -2.321
C 1.890 -2.211 -0.517
H -1.347 0.437 2.818
H -2.573 1.753 2.550
H -1.195 0.203 -1.062
H 0.424 0.320 1.541
H -3.280 0.263 2.198
H -5.280 0.318 0.686
H 3.201 1.524 0.166
H 3.425 0.107 1.194
H 4.169 0.165 -0.401
H 1.364 1.321 -2.359
H 0.580 -0.207 -2.758
H 2.321 -0.036 -2.954
H 0.995 -2.678 -0.929
H 2.015 -2.570 0.506
H 2.747 -2.553 -1.099

Product (Å), 31 kcal/mol from the start
C -2.178 0.743 2.341
C -2.258 0.831 0.846
C -1.092 0.409 0.037
C 0.084 -0.003 0.530
C -3.198 1.732 0.155
N -3.647 0.449 0.279
O -3.457 2.791 -0.334
Si 1.538 -0.504 -0.526
C 2.983 0.608 -0.125
C 1.070 -0.336 -2.326
C 1.988 -2.274 -0.138
H -1.960 -0.278 2.651
H -1.390 1.397 2.715
H -1.240 0.465 -1.039
H 0.189 -0.029 1.612
H -3.122 1.050 2.782
H -3.700 -0.139 -0.544
H 2.756 1.648 -0.364
H 3.237 0.556 0.934
H 3.869 0.318 -0.694
H 0.799 0.691 -2.572
H 0.229 -0.981 -2.582
H 1.909 -0.619 -2.965
H 1.171 -2.952 -0.388
H 2.214 -2.401 0.921
H 2.867 -2.584 -0.705

Bond lengths, start to saddle to product (Å; atoms in order): N6–H16 1.00, 1.57, 2.63; C1–H16 2.68, 1.23, 1.09; C2–N6 2.43, 2.28, 1.55